Lowest calculated barriers found (gas phase, no zero-point energy; products apart)

Reactions of CN=C=C(F)C(=O)C#N
→ C/N=C(\C#N)C(F)=C=O: energy change 0 ± 1 kcal/mol, activation energy 32 ± 1 kcal/mol
→ [C-]#[N+]/C(=N\C)C(F)=C=O: energy change 19 ± 1 kcal/mol, activation energy 46 ± 1 kcal/mol
→ N#C/C(O)=C(\F)C1=NC1: energy change 11 ± 1 kcal/mol, activation energy 50 ± 1 kcal/mol
→ CC1=NC1(F)C(=O)C#N: energy change -3 ± 1 kcal/mol, activation energy 58 ± 2 kcal/mol
→ CC(F)(C#N)C(=O)C#N: energy change -26 ± 1 kcal/mol, activation energy 58 ± 2 kcal/mol
→ C=N[C]C(F)C(=O)C#N: energy change 21 ± 1 kcal/mol, activation energy 69 ± 1 kcal/mol
→ C=NC#CC(=O)C#N.F: energy change 20 ± 1 kcal/mol, activation energy 87 ± 1 kcal/mol